Easiest reactions found, calculated (gas phase, no zero-point energy; products apart; from a machine-learned potential)

Reactant: C=C1O[C@@]1(C)[C@H](C)Br
Product: C[C@H](Br)[C@@]1(C)CC1=O
Barrier: 35 ± 2 kcal/mol
Reaction energy: -6 ± 1 kcal/mol

Reactant: C=C1O[C@@]1(C)[C@H](C)Br
Product: C=C(O)C(=C)C(C)Br
Barrier: 55 ± 1 kcal/mol
Reaction energy: -18 ± 1 kcal/mol

Reactant: C=C1O[C@@]1(C)[C@H](C)Br
Product: C=C(O)/C(C)=C(/C)Br
Barrier: 55 ± 1 kcal/mol
Reaction energy: -15 ± 1 kcal/mol

Reactant: C=C1O[C@@]1(C)[C@H](C)Br
Product: Br.C=CC1(C)OC1=C
Barrier: 62 ± 1 kcal/mol
Reaction energy: 24 ± 1 kcal/mol